[3+2] cycloaddition, calculated reaction energy and barrier (electronic energies, gas phase; relative to separate molecules)

(reaction energy, barrier; kcal/mol)
C#[N+][O-].C=C/C=C/C1CC1 | C1=NOC(/C=C/C2CC2)C1 | -41.0 ± 0.7 | 13.2 ± 0.7
C=C(C)[SiH3].O=[O+][O-] | CC1([SiH3])COOO1 | -53.5 ± 1.2 | 2.1 ± 1.0
C/C=C\c1ccc([N+](=O)[O-])cc1.O=[N+]([O-])O | C[C@H]1ON(O)O[C@H]1c1ccc([N+](=O)[O-])cc1 | -9.8 ± 1.1 | 31.4 ± 1.1
C=C/C=C\CC=C.O=[N+]([O-])O | C=CC/C=C\C1CON(O)O1 | -5.3 ± 0.8 | 29.8 ± 0.8
C=C/C=C\N.C=[N+]=[N-] | C=C[C@H]1N=NC[C@H]1N | -28.0 ± 0.6 | 20.6 ± 0.6
C=C/C=C/[Si](C)(C)C.O=[O+][O-] | C[Si](C)(C)/C=C/C1COOO1 | -52.2 ± 0.9 | 3.8 ± 0.9